Calculated reactions (gas phase, electronic energies; reactants and products apart; ±3 kJ/mol)

reactant: CO[C:1](OCC1CCC1)=[O:2].[SiH4:3]
product: CO[CH:1](OCC1CCC1)[O:2][SiH3:3]
bonds: broken Si3–H4; formed C1–H4, O2–Si3
barrier: 167 kJ/mol
reaction energy: -79 kJ/mol

reactant: CO[C:1](OCC1CCC1)=[O:2].[SiH4:3]
product: CO[C:1](OCC1CCC1)([OH:2])[SiH3:3]
bonds: broken Si3–H4; formed C1–Si3, O2–H4
barrier: 288 kJ/mol
reaction energy: 46 kJ/mol

reactant: CO[C:2](=O)[O:1]CC1CCC1.[SiH4:3]
product: C1CC(C[OH:1])C1.CO[C:2](=O)[SiH3:3]
bonds: broken O1–C2, Si3–H4; formed O1–H4, C2–Si3
barrier: 319 kJ/mol
reaction energy: 27 kJ/mol

reactant: C[O:2][C:1](=O)OCC1CCC1.[SiH4:3]
product: C[OH:2].O=[C:1](OCC1CCC1)[SiH3:3]
bonds: broken C1–O2, Si3–H4; formed C1–Si3, O2–H4
barrier: 320 kJ/mol
reaction energy: 28 kJ/mol

* * *

reactant: CO[C:1](OC[Si](C)(C)C)=[O:2].[SiH4:3]
product: CO[CH:1](OC[Si](C)(C)C)[O:2][SiH3:3]
bonds: broken Si3–H4; formed C1–H4, O2–Si3
barrier: 161 kJ/mol
reaction energy: -83 kJ/mol

reactant: CO[C:2](=O)[O:1]C[Si](C)(C)C.[SiH4:3]
product: CO[CH:2]=O.C[Si](C)(C)C[O:1][SiH3:3]
bonds: broken O1–C2, Si3–H4; formed O1–Si3, C2–H4
barrier: 193 kJ/mol
reaction energy: -77 kJ/mol

reactant: C[Si](C)(C)CO[C:1](=O)[O:2]C.[SiH4:3]
product: C[O:2][SiH3:3].C[Si](C)(C)CO[CH:1]=O
bonds: broken C1–O2, Si3–H4; formed C1–H4, O2–Si3
barrier: 198 kJ/mol
reaction energy: -76 kJ/mol

reactant: CO[C:1](OC[Si](C)(C)C)=[O:2].[SiH4:3]
product: CO[C:1](OC[Si](C)(C)C)([OH:2])[SiH3:3]
bonds: broken Si3–H4; formed C1–Si3, O2–H4
barrier: 282 kJ/mol
reaction energy: 37 kJ/mol

reactant: C[Si](C)(C)COC(=O)[O:1][CH3:2].[SiH4:3]
product: C[Si](C)(C)COC(=O)[O:1][SiH3:3].[CH4:2]
bonds: broken O1–C2, Si3–H4; formed O1–Si3, C2–H4
barrier: 315 kJ/mol
reaction energy: -176 kJ/mol

reactant: CO[C:2](=O)[O:1]C[Si](C)(C)C.[SiH4:3]
product: CO[C:2](=O)[SiH3:3].C[Si](C)(C)C[OH:1]
bonds: broken O1–C2, Si3–H4; formed O1–H4, C2–Si3
barrier: 316 kJ/mol
reaction energy: 30 kJ/mol

* * *

reactant: CCO[C:1](OC)=[O:2].[SiH4:3]
product: CCO[CH:1](OC)[O:2][SiH3:3]
bonds: broken Si3–H4; formed C1–H4, O2–Si3
barrier: 169 kJ/mol
reaction energy: -78 kJ/mol

reactant: CCO[C:1](=O)[O:2]C.[SiH4:3]
product: CCO[CH:1]=O.C[O:2][SiH3:3]
bonds: broken C1–O2, Si3–H4; formed C1–H4, O2–Si3
barrier: 198 kJ/mol
reaction energy: -76 kJ/mol

reactant: CC[O:1][C:2](=O)OC.[SiH4:3]
product: CC[O:1][SiH3:3].CO[CH:2]=O
bonds: broken O1–C2, Si3–H4; formed O1–Si3, C2–H4
barrier: 208 kJ/mol
reaction energy: -78 kJ/mol

reactant: COC(=O)[O:2][CH2:1]C.[SiH4:3]
product: COC(=O)[O:2][SiH3:3].C[CH3:1]
bonds: broken C1–O2, Si3–H4; formed C1–H4, O2–Si3
barrier: 301 kJ/mol
reaction energy: -154 kJ/mol

reactant: CCOC(=O)[O:1][CH3:2].[SiH4:3]
product: CCOC(=O)[O:1][SiH3:3].[CH4:2]
bonds: broken O1–C2, Si3–H4; formed O1–Si3, C2–H4
barrier: 318 kJ/mol
reaction energy: -176 kJ/mol

reactant: CC[O:1][C:2](=O)OC.[SiH4:3]
product: CC[OH:1].CO[C:2](=O)[SiH3:3]
bonds: broken O1–C2, Si3–H4; formed O1–H4, C2–Si3
barrier: 321 kJ/mol
reaction energy: 28 kJ/mol

* * *

reactant: CO[C:1](OCC1CC1)=[O:2].[SiH4:3]
product: CO[CH:1](OCC1CC1)[O:2][SiH3:3]
bonds: broken Si3–H4; formed C1–H4, O2–Si3
barrier: 171 kJ/mol
reaction energy: -77 kJ/mol

reactant: C[O:2][C:1](=O)OCC1CC1.[SiH4:3]
product: C[O:2][SiH3:3].O=[CH:1]OCC1CC1
bonds: broken C1–O2, Si3–H4; formed C1–H4, O2–Si3
barrier: 199 kJ/mol
reaction energy: -75 kJ/mol

reactant: CO[C:2](=O)[O:1]CC1CC1.[SiH4:3]
product: C1CC1C[O:1][SiH3:3].CO[CH:2]=O
bonds: broken O1–C2, Si3–H4; formed O1–Si3, C2–H4
barrier: 210 kJ/mol
reaction energy: -79 kJ/mol

reactant: CO[C:1](OCC1CC1)=[O:2].[SiH4:3]
product: CO[C:1](OCC1CC1)([OH:2])[SiH3:3]
bonds: broken Si3–H4; formed C1–Si3, O2–H4
barrier: 288 kJ/mol
reaction energy: 42 kJ/mol

reactant: O=C(OCC1CC1)[O:1][CH3:2].[SiH4:3]
product: O=C(OCC1CC1)[O:1][SiH3:3].[CH4:2]
bonds: broken O1–C2, Si3–H4; formed O1–Si3, C2–H4
barrier: 317 kJ/mol
reaction energy: -176 kJ/mol

reactant: CO[C:2](=O)[O:1]CC1CC1.[SiH4:3]
product: C1CC1C[OH:1].CO[C:2](=O)[SiH3:3]
bonds: broken O1–C2, Si3–H4; formed O1–H4, C2–Si3
barrier: 321 kJ/mol
reaction energy: 26 kJ/mol